Easiest reactions found, calculated (electronic energies, gas phase; reactants and products apart; closed-shell steps only; from a machine-learned potential)

product, barrier, reaction energy (kcal/mol)

OC1CCSNO1
N=S1CCC(O)O1	37.6 ± 2.1	-14.5 ± 0.5  ([1,2] shift of a group)
O=CCCSNO	48.6 ± 0.5	9.7 ± 0.5
N=S.OC1CCO1	85.2 ± 2.1	27.6 ± 2.1


C=CC(=C)F.ClC1(Cl)C=C1
FC1=CC[C@H]2[C@@H](C1)C2(Cl)Cl	14.6 ± 0.7	-64.0 ± 0.7  ([4+2] cycloaddition)


C/N=C\[C@H](SS)[C@H](C)F
C/[NH+]=C\[C@H](S[S-])[C@H](C)F	29.0 ± 0.7	10.5 ± 0.6  ([1,5] hydrogen shift)
C/C=C(\C=N/C)SS.F	61.8 ± 0.6	9.8 ± 0.6  (loss of hydrogen fluoride)
C=CC(/C=N\C)SS.F	62.3 ± 0.6	16.1 ± 0.6  (loss of hydrogen fluoride)
C/N=C\C(C)[CH-][S+](F)S	80.8 ± 0.7	41.3 ± 0.6


C=CC[C@H]1CC[C@@H]1C
C=CC.C=CCC=C	68.7 ± 2.0	22.5 ± 0.3  (retro-[2+2] cycloaddition)
C=CCC(C=C)CC	69.2 ± 2.0	-1.2 ± 0.3
C=C.C=CC/C=C/C	69.4 ± 2.0	22.8 ± 0.3  (retro-[2+2] cycloaddition)
C[C@]12CCC[C@H]1CC2	101.4 ± 0.4	-18.8 ± 0.3
CC1C[C@H]2CC[C@@H]2C1	102.2 ± 0.4	3.7 ± 0.3
C1CC[C@H]2CC[C@@H]2C1	104.2 ± 0.4	-13.1 ± 0.3


CC1=C(N)C1.CN1OC(=O)O1
C=C1CC1(N)C1(O)ON(C)O1	44.5 ± 0.8	-5.4 ± 0.8  (addition)


CC[C@H]1SN[C@@H]2OCN12
CC/C=N/CO/C=[NH+]\[S-]	25.5 ± 0.7	11.8 ± 0.7
C=O.CCC1N=CNS1	33.7 ± 0.6	5.0 ± 0.6  (retro-[2+2] cycloaddition)
C=NC(CC)SNC=O	45.5 ± 0.6	-15.1 ± 0.6
CCC1SN=CN1CO	56.5 ± 0.6	-17.7 ± 0.6


CC1(SN)CC(N)=CCC1=O
CC1(SN)CC(=N)CCC1=O	68.3 ± 0.8	0.3 ± 0.8  ([1,3] hydrogen shift)
CC1(SN)CC(N)=CC=C1O	71.0 ± 0.8	9.0 ± 0.8  ([1,3] hydrogen shift)
CC1(SN)C=C([NH3+])[CH-]CC1=O	77.5 ± 0.8	61.1 ± 0.8  ([1,3] hydrogen shift)
CC1(SN)CC([NH3+])=[C-]CC1=O	77.7 ± 0.8	70.4 ± 0.8  ([1,3] hydrogen shift)
C/C=C(/N)CC1(C)SNC1=O	101.8 ± 0.8	11.9 ± 0.8
C[C@]1(SN)CC(N)=C[C@@H]2O[C@@H]21	107.5 ± 0.8	23.7 ± 0.8
CC(C)(SN)C(=O)CC=C=N	115.2 ± 0.8	27.2 ± 0.8


COC(F)=S.NOCSCF
COC(F)(S)NOCSCF	32.0 ± 0.8	-7.1 ± 0.8  (addition)
COC(=S)C(F)SCON.F	75.3 ± 0.8	-4.4 ± 0.8


CC(C#N)C1=CC1
C=C/C=C(/C)C#N	63.4 ± 0.5	-38.8 ± 0.5
C#N.CC=C1C=C1	72.6 ± 0.5	33.8 ± 0.5  (loss of hydrogen cyanide)
CC1(C2=CC2)C=N1	76.0 ± 2.1	38.9 ± 0.5


CC(=C=S)OC=O
CC#CSOC=O	48.8 ± 0.5	18.2 ± 0.5  ([3,3] sigmatropic shift)
CC(=O)C(=S)C=O	51.1 ± 2.1	-7.2 ± 0.5  ([1,3] shift of a group)
CC#CS.O=C=O	53.8 ± 0.5	-13.8 ± 0.5  (loss of carbon dioxide)
C=C=C=S.O=CO	61.0 ± 0.6	20.0 ± 0.5  (loss of formic acid)
C=C(C=S)OC=O	63.6 ± 0.5	-7.3 ± 0.5  ([1,3] hydrogen shift)
C=C1OCOC1=S	74.5 ± 0.5	-7.5 ± 0.5
C=C([O-])C#[S+].C=O	79.5 ± 0.5	60.8 ± 0.5  (loss of formaldehyde)
CC=C=S.O=C=O	80.5 ± 2.1	-25.3 ± 0.5  (loss of carbon dioxide)


CCCCNNS
CCCC[NH2+]N[S-]	28.9 ± 0.5	20.2 ± 0.5  ([1,3] hydrogen shift)
CCCCN=N.S	29.4 ± 0.5	-0.2 ± 0.5  (loss of hydrogen sulfide)


C#CC1=NNC1(Cl)OC
C#C/C(N=N)=C(\Cl)OC	32.4 ± 0.7	-1.1 ± 0.6  (ring opening)
C#CC#N.COC(=N)Cl	50.1 ± 2.1	-31.6 ± 0.6  (retro-[2+2] cycloaddition)
C#CC1=C(Cl)NN1.C=O	60.2 ± 0.6	27.4 ± 0.6  (loss of formaldehyde)
C#CC1=C(Cl)N=N1.CO	70.6 ± 0.6	52.8 ± 0.7  (loss of methanol)
C=C=C1N=NC1(Cl)OC	90.5 ± 0.7	2.4 ± 0.6  ([1,5] hydrogen shift)